[1,4] shift of a group, calculated reaction energy (gas phase, electronic energies; closed-shell steps only; from a machine-learned potential, ±0.6 kcal/mol)

(reaction energy; kcal/mol)
C=C1N[C@](Cl)(Br)O[C@H]1O>>OC1OC(Cl)=[NH+][C-]1CBr  27
CC(S)=C=NCC(C)C>>C[C-](C#N)[SH+]CC(C)C  20
N#C/C(O)=N\C#CCl>>N#C/C(Cl)=[C-]/[N+]#CO  22
C[C@H](O)[C@@]1(F)CO1>>C[C@@H]1[OH+]C[C@]1([O-])F  49